Calculated reactions (gas phase, electronic energies; products apart)

reactant: C1CN([SH:1])[NH:2]C1
product: C1CN([S-:1])[NH2+:2]C1
bonds: broken S1–H3; formed N2–H3
reaction energy: 19.1 ± 0.4 kcal/mol
barrier: 28.3 ± 0.4 kcal/mol

reactant: C1C[N:2]([SH:1])[NH:3]C1
product: C1C[N:2]=[N:3]C1.[SH2:1]
bonds: broken S1–N2, N3–H4; formed S1–H4
reaction energy: -3.7 ± 0.4 kcal/mol
barrier: 33.4 ± 2.0 kcal/mol

reactant: C1C[CH2:2][NH:3]N1[SH:1]
product: C(C[CH3:2])[N+]([S-:1])=[NH:3]
bonds: broken S1–H4, C2–N3; formed C2–H4
reaction energy: -2.5 ± 0.4 kcal/mol
barrier: 56.5 ± 0.4 kcal/mol